Calculated reaction energies (gas phase, no zero-point energy; closed-shell steps only; ±0.6 kcal/mol)

CC1CCC[S:1][N:2]1[CH3:3]>>CC(CCC[SH:1])[N:2]=[CH2:3]
broken S1-N2, C3-H4; formed S1-H4
ΔE 7 kcal/mol

C[N:3]1SCCC[CH:2]1[CH3:1]>>C[NH:3]SCCC[CH:2]=[CH2:1]
broken C1-H4, C2-N3; formed N3-H4
ΔE 18 kcal/mol

C[CH:1]1CCCS[N:2]1C>>C[C-:1]1CCCS[NH+:2]1C
broken C1-H3; formed N2-H3
ΔE 70 kcal/mol